Calculated reactions and barriers (electronic energies, gas phase; products apart; closed-shell steps only; machine-learned potential)

reactant: S=C1C=N[C:1]2=C[C:2]2=N1
product: [S-]C1=C[N+]#[C:1]C=[C:2]=N1
bonds: broken C1-C2
reaction energy: 7 ± 1 kcal/mol
barrier: 16 ± 1 kcal/mol

reactant: C1=C2N=[CH:2]C(=[S:1])N=C12
product: C1=C2N=[C:2]=C([SH:1])N=C12
bonds: broken C2-H3; formed S1-H3
reaction energy: 51 ± 1 kcal/mol
barrier: 54 ± 1 kcal/mol

reactant: S=[C:1]1N=C2C=[C:4]2[N:3]=[CH:2]1
product: S=[C:1]=NC1=[C:4]=C1.[CH:2]#[N:3]
bonds: broken C1-C2, N3-C4
reaction energy: 19 ± 1 kcal/mol
barrier: 69 ± 1 kcal/mol

---

reactant: c1cnc([CH:1]2[CH2:2][CH2:3]2)nc1
product: c1cnc(/[CH:1]=[CH:3]/[CH3:2])nc1
bonds: broken C1-C2, C3-H4; formed C2-H4
reaction energy: -8 ± 1 kcal/mol
barrier: 62 ± 2 kcal/mol

reactant: c1cnc([CH:1]2[CH2:2][CH2:3]2)nc1
product: c1cnc([CH2:1][CH:2]=[CH2:3])nc1
bonds: broken C1-C3, C2-H4; formed C1-H4
reaction energy: -3 ± 1 kcal/mol
barrier: 63 ± 2 kcal/mol

reactant: c1nc([CH:2]2C[CH2:3]2)nc[cH:1]1
product: C1=NC2=[CH:2]C[CH2:3][CH:1]1C=N2
bonds: broken C2-C3; formed C1-C3
reaction energy: 49 ± 1 kcal/mol
barrier: 82 ± 1 kcal/mol

reactant: c1n[c:2](C2C[CH2:3]2)nc[cH:1]1
product: C1=N[C:2]2(N=C[CH2:1]1)[C@@H]1C[C@@H:3]12
bonds: broken C3-H4; formed C1-H4, C2-C3
reaction energy: 51 ± 1 kcal/mol
barrier: 83 ± 1 kcal/mol

reactant: c1nc([CH:2]2CC2)nc[cH:1]1
product: C1=NC(=[C:2]2CC2)N=C[CH2:1]1
bonds: broken C2-H3; formed C1-H3
reaction energy: 42 ± 1 kcal/mol
barrier: 88 ± 1 kcal/mol

---

reactant: CC[C:1]1(C)[CH2:2][NH:3][O:4]1
product: CC[C:1](C)=[O:4].[CH2:2]=[NH:3]
bonds: broken C1-C2, N3-O4
reaction energy: -32 ± 1 kcal/mol
barrier: 39 ± 2 kcal/mol

reactant: CC[C:1]1([CH3:2])CN[O:3]1
product: CC[C:1](CN[OH:3])=[CH2:2]
bonds: broken C1-O3, C2-H4; formed O3-H4
reaction energy: -5 ± 1 kcal/mol
barrier: 61 ± 1 kcal/mol